Calculated reaction energies (electronic energies, gas phase; products apart; closed-shell steps only; machine-learned potential)

**CC/C(=N/SCCl)C(C)=S**

| product | reaction energy (kJ/mol) | kind |
|---|---|---|
| CC/C(=N\CSCl)C(C)=S | -5 ± 3 |  |
| CC/C(N=S)=C(\C)SCCl | 68 ± 9 | [1,5] shift of a group |
| C=C(S)/C(CC)=N\SCCl | 15 ± 3 | [1,3] hydrogen shift |
| C=C.CC(S)=C=NSCCl | 177 ± 3 | loss of ethylene |
| C/C=C(/NSCCl)C(C)=S | 20 ± 3 | [1,3] hydrogen shift |